Calculated relative energies of isomers, eV (electronic energies, gas phase; best shapes found; ±0.016 eV)

C/C(=C\C=O)C(C)(C)O < CC(C)(O)C1C=COC1 < CC1(C)O[C@@H]2COC[C@@H]21
0.00, 0.05, 0.38